Easiest computed reactions found for NCCBr, by partner (electronic energies, gas phase; relative to the pair in contact; products in contact; ±0.5 kcal/mol)

cyanide: N#CCCN.[Br-], barrier 12.7 kcal/mol, ΔE -42.5 kcal/mol
acetate: CC(=O)OCCN.[Br-], barrier 11.2 kcal/mol, ΔE -20.5 kcal/mol
fluoride: NCCF.[Br-], barrier 8.9 kcal/mol, ΔE -26.1 kcal/mol
methaniminium: C=N.[NH3+]CCBr, barrier 0.4 kcal/mol, ΔE -4.0 kcal/mol
nitrite: NCCON=O.[Br-], barrier 11.7 kcal/mol, ΔE -13.2 kcal/mol
methoxide: COCCN.[Br-], barrier 9.0 kcal/mol, ΔE -45.3 kcal/mol